Computed reactions and their energies (gas phase, no zero-point energy; relative to separate molecules; products apart, ions in contact; closed-shell steps only; from a machine-learned potential)

Reactions of C#N.O=S(=O)(Cl)COC(F)(F)F
1. N#CS(=O)(O)(Cl)COC(F)(F)F; energy change +49 ± 1 kcal/mol
2. N=COS(=O)(Cl)=COC(F)(F)F; energy change +48 ± 1 kcal/mol
3. O=S(=O)(Cl)C/N=C\OC(F)(F)F; energy change -13 ± 1 kcal/mol
4. O=S(=O)(Cl)CO/C=N\C(F)(F)F; energy change -7 ± 1 kcal/mol

---

Reactions of C/C=C(/C)O/C(C)=C(\C)N
1. C=C(N)[C@@]1(C)O[C@@]1(C)CC; energy change 0 ± 1 kcal/mol
2. C=C=C(C)N.CCC(C)=O; energy change +18 ± 1 kcal/mol
3. C=C=CC.CC(=O)C(C)N; energy change +21 ± 1 kcal/mol
4. C/C(N)=C(/C)O.C=C=CC; energy change +32 ± 1 kcal/mol

---

Reactions of CCC1CC(=N)N=C1O
1. CCC1CC(=N)NC1=O; energy change -14 ± 1 kcal/mol
2. C=C.N=C1CC=C(O)N1; energy change +40 ± 1 kcal/mol
3. CCC1=C(O)NC(=N)C1; energy change +13 ± 1 kcal/mol
4. CC[C@@]12CC(=N)N1[C@H]2O; energy change +53 ± 1 kcal/mol
5. CCC1=C(O)N=C(N)C1; energy change +7 ± 1 kcal/mol
6. CCC(C)/C(O)=N\C#N; energy change +9 ± 1 kcal/mol

---

Reactions of C=NC(C)(F)Cl.CC1C/C1=C\Br
1. C[C@@H]1C=C1[C@@H](Br)CN[C@](C)(F)Cl; energy change -13 ± 1 kcal/mol
2. C[C@@H]1C=C1[C@@H](Br)N(C)[C@](C)(F)Cl; energy change -6 ± 1 kcal/mol
3. C[C@@H]1/C(=C/Br)[C@H]1CN[C@@](C)(F)Cl; energy change -26 ± 1 kcal/mol
4. C=N[C@@](F)(Cl)C[C@@H](Br)[C@@H]1C[C@@H]1C; energy change -33 ± 1 kcal/mol

---

Reactions of CC(=O)N(C)Cc1ccccc1
1. C=C1C=CC=CC1.C=NC(C)=O; energy change +58 ± 1 kcal/mol
2. C/N=C\c1ccccc1.CC=O; energy change +38 ± 1 kcal/mol

---

Reactions of O=S(=O)(Cl)CCCO.[SiH4]
1. O=S(=O)(Cl)CCCO[SiH3].[H][H]; energy change -17 ± 1 kcal/mol
2. O=[SH](Cl)(CCCO)O[SiH3]; energy change +18 ± 1 kcal/mol
3. O=S(O)([SiH3])(Cl)CCCO; energy change +42 ± 1 kcal/mol
4. O=S(=O)(Cl)C([SiH3])CCO.[H][H]; energy change +6 ± 1 kcal/mol
5. O=S(O)CCCO.[SiH3]Cl; energy change -28 ± 1 kcal/mol

---

Reactions of C/C=C1/CN=CC(S)S1
1. CCC(=S)C/N=C\C=S; energy change +17 ± 1 kcal/mol
2. C/C=C(\S)C/N=C\C=S; energy change +18 ± 1 kcal/mol
3. CC1C(=S)CN1/C=C/S; energy change +23 ± 1 kcal/mol
4. C/C=C1/C=NC=CS1.S; energy change +10 ± 1 kcal/mol
5. C=N/C=C/S.CC=C=S; energy change +43 ± 1 kcal/mol
6. C/C=C1/CN[C@@H]2S[C@@H]2S1; energy change 0 ± 1 kcal/mol
7. C=C[C@@]12CN1C[C@H](S)S2; energy change +19 ± 1 kcal/mol

---

Reactions of C/N=C/OC1=C(C)[C@@H](O)[C@H]1C
1. C/C=C(O/C=N/C)\C(C)=C\O; energy change -5 ± 1 kcal/mol
2. C/C=C(\O/C=N/C)C(C)C=O; energy change -14 ± 1 kcal/mol
3. CC/C(O/C=N/C)=C(/C)C=O; energy change -16 ± 1 kcal/mol

---

Reactions of BC.O=S(=O)(Cl)CBr
1. CBO[SH](=O)(Cl)CBr; energy change -7 ± 1 kcal/mol
2. CBOS(=O)Cl.CBr; energy change -49 ± 1 kcal/mol

---

Reactions of CCC(C)C(=O)CO
1. CC/C(C)=C(\O)CO; energy change +12 ± 1 kcal/mol
2. CCC(C)(C=O)CO; energy change +5 ± 1 kcal/mol
3. C=O.CCCC.[C-]#[O+]; energy change +27 ± 1 kcal/mol
4. CCC(C)C(=O)C=O.[H][H]; energy change +31 ± 1 kcal/mol
5. C=O.CCC(C)C=O; energy change +27 ± 1 kcal/mol

---

Reactions of CCSC(=N)Cl.O=NC1CCC1
1. CCSC(N)(Cl)ON=C1CCC1; energy change -24 ± 1 kcal/mol
2. C1CCC1.CCS/C(Cl)=N/N=O; energy change +11 ± 1 kcal/mol

---

Reactions of C/[O+]=C(/CCl)OC(C)(C)C
1. C.CO/C(=C\Cl)[O+]=C(C)C; energy change +38 ± 1 kcal/mol
2. C[C+](C)C.O=C=O.[CH2+]Cl.[CH3-]; energy change +89 ± 2 kcal/mol